Computed reactions, easiest found (electronic energies, gas phase; reactants and products apart; closed-shell steps only)

{"reactant": "N=C(N)CF.NSC(O)=C=O", "reactions_kcal_mol": [{"product": "NSC(=O)C(=O)C(N)(N)CF", "reaction_energy": -37, "barrier": 10, "error": 1, "type": "addition"}, {"product": "N=C(N)CF.N=[S+]/C(O)=C\\[O-]", "reaction_energy": 2, "barrier": 45, "error": 1}]}


{"reactant": "CC(=O)/C=C(\\[O-])Cc1ccccc1", "reactions_kcal_mol": [{"product": "CC(=O)[C@@H]1C(=O)CC2=C[CH-]C=C[C@@H]21", "reaction_energy": 42, "barrier": 47, "error": 1, "type": "ring closure (ring of 5)"}, {"product": "C=C([O-])CC(=O)Cc1ccccc1", "reaction_energy": 16, "barrier": 69, "error": 1, "type": "[1,3] hydrogen shift"}]}


{"reactant": "C=NOSCC(C)(C)C(C)=O", "reactions_kcal_mol": [{"product": "C=NS(=O)CC(C)(C)C(C)=O", "reaction_energy": -29, "barrier": 20, "error": 2, "type": "[1,2] shift of a group"}, {"product": "CC(=O)C(C)(C)C=S.CN=O", "reaction_energy": 19, "barrier": 50, "error": 1}, {"product": "C=NO.CC(=O)C(C)(C)C=S", "reaction_energy": 6, "barrier": 55, "error": 1}, {"product": "C=NOSCC(C)(C)C(=C)O", "reaction_energy": 12, "barrier": 69, "error": 1, "type": "[1,3] hydrogen shift"}]}


{"reactant": "C=C=C1N=C(Cl)CO1", "reactions_kcal_mol": [{"product": "C=Cc1nc(Cl)co1", "reaction_energy": -34, "barrier": 66, "error": 1, "type": "[1,5] hydrogen shift"}, {"product": "C=C=C=NC(Cl)C=O", "reaction_energy": 16, "barrier": 70, "error": 1}, {"product": "Cl[C-]1COC2=CC=[N+]21", "reaction_energy": 63, "barrier": 128, "error": 2}]}


{"reactant": "N#C/N=C\\Cl.N/C=C(\\Cl)ON", "reactions_kcal_mol": [{"product": "N=CC(Cl)(ON)C(=N)/N=C\\Cl", "reaction_energy": -14, "barrier": 26, "error": 1, "type": "addition"}]}


{"reactant": "C=Nc1conc1C.Cl/C=C\\C1CC1", "reactions_kcal_mol": [{"product": "CC1=NO[C@@H]2C1=NC[C@@H](C1CC1)[C@H]2Cl", "reaction_energy": -29, "barrier": 21, "error": 1, "type": "[4+2] cycloaddition"}]}


{"reactant": "C=C[C@@]1(N)CC[C@@H]1Cl", "reactions_kcal_mol": [{"product": "C=CC1(N)C=CC1.Cl", "reaction_energy": 25, "barrier": 61, "error": 1, "type": "loss of hydrogen chloride"}, {"product": "C=CC1=CCC1Cl.N", "reaction_energy": 17, "barrier": 71, "error": 1, "type": "loss of ammonia"}, {"product": "C[C@H]1N[C@@]12CC[C@@H]2Cl", "reaction_energy": 9, "barrier": 78, "error": 1}]}


{"reactant": "C[BH-](C)[O+]1CC1C(C)=N", "reactions_kcal_mol": [{"product": "CB(C)OCCC(C)=N", "reaction_energy": -66, "barrier": 40, "error": 1}, {"product": "CBOC(CC)C(C)=N", "reaction_energy": -57, "barrier": 53, "error": 1}]}


{"reactant": "O=C(Cl)C1CP1.S[C@@H](Br)[C@@H]1CO1", "reactions_kcal_mol": [{"product": "Cl.O=C(S[C@@H](Br)[C@@H]1CO1)[C@H]1CP1", "reaction_energy": -6, "barrier": 28, "error": 1}]}


{"reactant": "CCCCOC#CN", "reactions_kcal_mol": [{"product": "C=CCC.NC=C=O", "reaction_energy": -12, "barrier": 32, "error": 1}, {"product": "C[C@@H]1CCO[C@H]1[C]N", "reaction_energy": -15, "barrier": 57, "error": 2}, {"product": "CCCCO[C]C=N", "reaction_energy": 15, "barrier": 76, "error": 1, "type": "[1,2] hydrogen shift"}]}


{"reactant": "CC(=S)COC(=S)N1CO1", "reactions_kcal_mol": [{"product": "C=O.CC(=S)COC1=NS1", "reaction_energy": 4, "barrier": 22, "error": 1, "type": "loss of formaldehyde"}, {"product": "CC(=S)COC1=NCOS1", "reaction_energy": -42, "barrier": 27, "error": 2, "type": "[1,3] shift of a group"}, {"product": "CC1=[S+]S/C(=N\\C[O-])OC1", "reaction_energy": 14, "barrier": 28, "error": 2, "type": "[3,8] sigmatropic shift"}, {"product": "C/C(S)=C\\OC(=S)N1CO1", "reaction_energy": 3, "barrier": 63, "error": 1, "type": "[1,3] hydrogen shift"}]}


{"reactant": "C=C(C#N)CBr.CSCC12N=S1N2N", "reactions_kcal_mol": [{"product": "CSCC1N(N)SN1C/C(C#N)=C/Br", "reaction_energy": 4, "barrier": 47, "error": 1}, {"product": "C=C(CBr)C(=N)NN1S2=NC12CSC", "reaction_energy": -14, "barrier": 54, "error": 1, "type": "addition"}]}